Calculated reactions (gas phase, electronic energies; from a machine-learned potential, ±0.6 kcal/mol)

**C=CCC1(OCC)CN1**
* C=CC/C(=[NH+]/[CH2-])OCC, activation energy 48.5 kcal/mol  (ring opening)
* C=CC.CCOC1=NC1, activation energy 53.9 kcal/mol  (loss of propene)
* C=CCC1=NC1.CCO, activation energy 62.5 kcal/mol  (loss of ethanol)
* C=CC/C(=N\C)OCC, activation energy 64.7 kcal/mol
* C=CC/C(=C/N)OCC, activation energy 66.9 kcal/mol
* C=CCC(=O)CNCC, activation energy 70.3 kcal/mol
* C=CCC1=CN1.CCO, activation energy 83.0 kcal/mol  (loss of ethanol)
* C=CC.CCOC1=CN1, activation energy 84.9 kcal/mol  (loss of propene)
* C[C@@H]1CCC[C@]2(CN2)O1, activation energy 100.2 kcal/mol


**ON(F)/C(Cl)=C(/F)S**
* F.O/N=C(\Cl)C(F)=S, activation energy 8.0 kcal/mol  (loss of hydrogen fluoride)
* F.O/N=C(/Cl)C(F)=S, activation energy 17.1 kcal/mol  (loss of hydrogen fluoride)
* F/N=C(/Cl)C(F)=S.O, activation energy 32.9 kcal/mol  (loss of water)


**CCCN(F)C#N**
* CC/C=N/C#N.F, activation energy 48.2 kcal/mol  (loss of hydrogen fluoride)
* CC/C=N\C#N.F, activation energy 48.8 kcal/mol  (loss of hydrogen fluoride)
* C=CC.N=C=NF, activation energy 55.9 kcal/mol  (loss of propene)
* CC1CN(F)[C]N1, activation energy 70.9 kcal/mol
* C=NC#N.CCF, activation energy 78.4 kcal/mol